Computed activation energies (electronic energies, gas phase; from a machine-learned potential, ±0.6 kcal/mol)

C=C=C(N)CC(C)C
1. C=CC(=N)CC(C)C; barrier 50.3 kcal/mol  ([1,3] hydrogen shift)
2. C=C=C=CC(C)C.N; barrier 77.9 kcal/mol  (loss of ammonia)
3. CC1(C)CC=C(N)C1; barrier 97.1 kcal/mol